Calculated start, saddle point and product (electronic energies, gas phase; ±3 kJ/mol)

C/C=C(\C#CC(O)OC)N=O → C=CC(=C=CC(O)OC)N=O ([1,5] hydrogen shift)

Reactant (Å):
C -1.73 1.90 -1.79
C -2.60 0.71 -1.63
C -2.28 -0.38 -0.90
C -1.06 -0.53 -0.19
C -0.02 -0.65 0.41
C 1.25 -0.84 1.12
O 1.93 -1.99 0.69
O 2.00 0.32 0.93
C 3.17 0.34 1.75
N -3.28 -1.41 -0.89
O -2.99 -2.39 -0.22
H -1.53 2.36 -0.82
H -0.77 1.62 -2.20
H -2.19 2.65 -2.43
H -3.57 0.67 -2.11
H 1.08 -1.01 2.19
H 1.93 -1.98 -0.27
H 3.85 -0.46 1.47
H 2.90 0.25 2.80
H 3.64 1.31 1.58

Transition state (Å), 200 kJ/mol above it:
C -1.28 1.30 -1.09
C -2.43 0.49 -1.10
C -2.49 -0.74 -0.44
C -1.30 -1.17 0.16
C -0.13 -0.70 -0.01
C 1.18 -0.55 0.69
O 2.09 -1.54 0.31
O 1.63 0.74 0.41
C 2.78 1.10 1.16
N -3.58 -1.59 -0.76
O -3.56 -2.66 -0.18
H -0.85 1.60 -0.14
H -0.29 0.14 -1.01
H -1.17 2.03 -1.88
H -3.21 0.66 -1.82
H 1.06 -0.68 1.77
H 2.10 -1.58 -0.65
H 3.61 0.42 0.96
H 2.55 1.07 2.23
H 3.04 2.11 0.87

Product (Å), at 18 kJ/mol:
C -2.34 2.15 -1.12
C -2.90 0.96 -0.91
C -2.17 -0.30 -0.79
C -0.86 -0.47 -0.80
C 0.43 -0.67 -0.77
C 1.22 -0.66 0.51
O 1.69 -1.94 0.84
O 2.26 0.25 0.30
C 2.97 0.55 1.50
N -3.06 -1.46 -0.62
O -2.51 -2.54 -0.57
H -1.27 2.27 -1.22
H 0.98 -0.84 -1.69
H -2.95 3.04 -1.20
H -3.97 0.86 -0.81
H 0.60 -0.36 1.35
H 2.19 -2.28 0.09
H 3.42 -0.35 1.92
H 2.30 1.00 2.24
H 3.74 1.26 1.23

Bond lengths, start to saddle to product (Å; atoms in order): C1–H13 1.09, 1.53, 4.51; C5–H13 3.55, 1.31, 1.09